Lowest calculated barriers found (gas phase, no zero-point energy; relative to separate molecules; products apart, ions in contact; closed-shell steps only; from a machine-learned potential)

reaction, barrier, reaction energy (kcal/mol)
N=C1CCP2NN2N1F>>N#[N+]C(=N)CCP=N.[F-],10 ± 1,-10 ± 1
N=C1CCP2NN2N1F>>N/C(CCP1=NN=1)=N\F,28 ± 1,-30 ± 1
N=C1CCP2NN2N1F>>N=NP1CC/C(=N/F)N1,44 ± 1,-41 ± 1
N=C1CCP2NN2N1F>>N=NN1C(=N)CCP1F,52 ± 1,-90 ± 1
CC1=C(C)OC=CO1>>CC1=C(C)OC[C]O1,63 ± 1,+45 ± 1
CC1=C(C)OC=CO1>>CC#CC.O=CC=O,68 ± 1,+28 ± 1
CC1=C(C)OC=CO1>>C#C.CC(=O)C(C)=O,68 ± 1,+21 ± 1
CC1=C(C)OC=CO1>>C=C=C(C)O/C=C\O,81 ± 1,+26 ± 1
C=C1CC=N/C1=[S+]/[C-]=C1\ON=C1C=O>>C=C1CC=N/C1=[S+]/C#C/C(=C/[O-])N=O,17 ± 2,-2 ± 2
CC1=NN1C.CSC1(Cl)CC1>>CSC1(Cl)CC1[N+]1(C)N[C-]1C,66 ± 1,+28 ± 1
C=NC(CO)CC(=N)N>>C=NC1COC(N)(N)C1,40 ± 1,+2 ± 1
C=NC(CO)CC(=N)N>>C=C(N)NC/N=C/CO,43 ± 1,+14 ± 1
C=NC(CO)CC(=N)N>>N=C1CC(CO)NCN1,48 ± 1,-5 ± 1
C=NC(CO)CC(=N)N>>C/N=C/CC(=N)N.C=O,55 ± 1,+22 ± 1
C=NC(CO)CC(=N)N>>NC1=NCNC(CO)C1,62 ± 1,-8 ± 1
C=NC(CO)CC(=N)N>>C=NC(CO)CC#N.N,74 ± 1,+13 ± 1
C=NC(CO)CC(=N)N>>C=NC(C=C=N)CO.N,88 ± 1,+40 ± 1
C=NC(CO)CC(=N)N>>C=NCCC(=N)N.C=O,99 ± 1,+25 ± 1
C=NC(CO)CC(=N)N>>C=NC(C)CO.N=C=N,100 ± 1,+26 ± 1
CC(N=O)/C(F)=N/N(F)S>>CC(N=O)C(F)(F)/N=N/S,28 ± 1,-49 ± 1
CC(N=O)/C(F)=N/N(F)S>>CC(N=O)/C(F)=N/N=S.F,33 ± 1,-27 ± 1
CC(N=O)/C(F)=N/N(F)S>>C=C/C(F)=N/N(F)S.N=O,45 ± 1,+24 ± 1
CON1CC1[SiH3]>>C1=NC1.CO[SiH3],35 ± 1,-26 ± 1
CON1CC1[SiH3]>>CO.[SiH3]C1=NC1,60 ± 1,-9 ± 1
CON1CC1[SiH3]>>CONCC=[SiH2],61 ± 2,+11 ± 1
CC(C)(F)[C@]1(Cl)N[C@@H](N)S1>>CC(C)(F)C(=S)NC=[NH2+].[Cl-],12 ± 1,-17 ± 1
CC(C)(F)[C@]1(Cl)N[C@@H](N)S1>>CC(C)(F)C([S-])(Cl)NC=[NH2+],16 ± 1,-1 ± 1
CC(C)(F)[C@]1(Cl)N[C@@H](N)S1>>CC(C)(F)C(=N)Cl.NC=S,40 ± 1,+4 ± 1
CC(C)(F)[C@]1(Cl)N[C@@H](N)S1>>CC(C)(F)C1(Cl)N=CS1.N,53 ± 1,+18 ± 1
C1=NOCN1.CC(C)=C(F)Cl>>CC(C)(C(F)Cl)N1C=NCO1,40 ± 1,-20 ± 1
C1=NOCN1.CC(C)=C(F)Cl>>CC(C)C(F)(Cl)N1C=NCO1,40 ± 1,-21 ± 1
C1=NOCN1.CC(C)=C(F)Cl>>C=C(C)C(F)(Cl)N1CNCO1,47 ± 1,-9 ± 1
CC1(F)CNC1.O=C1CC1CF>>CC(CF)C(=O)N1CC(C)(F)C1,29 ± 1,-65 ± 1
C=C1[C@H](C)N(C)[C@@H]1O>>C=C(C=O)C(C)NC,40 ± 1,-12 ± 1
C=C1[C@H](C)N(C)[C@@H]1O>>C=NC(C)/C(C)=C/O,52 ± 1,-7 ± 1
C=C1[C@H](C)N(C)[C@@H]1O>>C/C=N/C.C=C=CO,61 ± 1,+31 ± 1
C=C1[C@H](C)N(C)[C@@H]1O>>C=CC(C)N(C)C=O,66 ± 1,-22 ± 1
CC1=CN(CF)O1>>CC(=O)/C=N/CF,18 ± 1,-59 ± 1
CC1=CN(CF)O1>>CC(=O)/C=N\CF,25 ± 2,-53 ± 1
CC1=CN(CF)O1>>CC1[C]N(CF)O1,59 ± 1,+29 ± 1